Loss of hydrogen sulfide: 10 computed examples (gas phase, no zero-point energy; products apart; closed-shell steps only; from a machine-learned potential)

reaction energy, barrier in kcal/mol
C=C(C)C(N)(S)CBr>>C=C(C)C(=N)CBr.S  12 ± 1  36 ± 1
CCC1(S)N=NCO1>>CCc1nnco1.S  -8 ± 1  38 ± 1
CC(CO)(CSS)[SiH2]O>>CC(C=S)(CO)[SiH2]O.S  19 ± 1  70 ± 1
C/C=C1\NCC1(S)CC>>C=CC1=C(CC)CN1.S  24 ± 1  67 ± 2
C=C(N)C(O)(S)CO>>C=C(N)C(=O)CO.S  5 ± 1  41 ± 1
OC(S)(Cl)C=S>>O=C(Cl)C=S.S  7 ± 1  45 ± 2
C=C(S)[C@H]1C[C@@](C)(CC)C1>>C=C=C1CC(C)(CC)C1.S  34 ± 1  86 ± 1
N[C@@H]1C=C[C@](O)(S)S1>>NC1C=CC(=O)S1.S  -3 ± 1  35 ± 1
O=C1CC[C@@H](S)[C@@H]1F>>O=C1CC=CC1F.S  21 ± 1  75 ± 1
C=C(C1CC1)C(N)(S)Cl>>C=C(C(=N)Cl)C1CC1.S  10 ± 1  43 ± 1